Isomers, calculated energies in kJ/mol (gas phase, electronic energies; best shapes found)

isomer,energy
CCC/C(CO)=N/CC,0
CCC/C(=C\O)NCC,9 ± 3
CCCC1(NCC)CO1,39 ± 3

isomer,energy
COc1ncc(O)o1,0
COC(=O)NC#CO,111 ± 2
COC(=O)[NH+]=C=C[O-],128 ± 2

isomer,energy
C#C/C=N\C=C,0
C#C/C=N/C=C,1 ± 2
[C-]#[N+]C(C)C#C,8 ± 2
C#CC1CC=N1,34 ± 2
C=C1[C@H]2C=N[C@@H]12,101 ± 2

isomer,energy
C[C@@H]1CCCC[C@]1(F)Br,0
CCC/C(F)=C(/C)CBr,88 ± 3
C=C(C)C(F)(Br)CCC,94 ± 3
C=C(C)C(F)(CC)CBr,96 ± 3

isomer,energy
C/C(C#C[S-])=C/CN=[NH2+],0
CC(=C=C=S)C1CN1N,4 ± 3
CC1=C=C([S-])CC1N=[NH2+],67 ± 9
C[C@@H]1C#CSNN2C[C@H]12,115 ± 3
C/C(C#C[S-])=C1/CN1[NH3+],216 ± 3

isomer,energy
CC/N=C(N)/C(N)=N\O,0
CC/N=C(\N)C(=N)NO,13 ± 3
CC/N=C([NH-])/C(N)=[NH+]/O,105 ± 3